Calculated reactions (gas phase, no zero-point energy; machine-learned potential, ±0.7 kcal/mol)

Reactions of C[C@H](C1=COC1)[C@@](C)(O)Cl
- C=C(C=O)[C@@H](C)[C@@](C)(O)Cl: Ea = 30.4 kcal/mol  (ring opening)
- CC(=O)C(C)C1=COC1.Cl: Ea = 35.1 kcal/mol  (loss of hydrogen chloride)
- CC(=O)Cl.CC=C1COC1: Ea = 49.3 kcal/mol
- C#C[C@@H](C)[C@@](C)(O)Cl.C=O: Ea = 80.7 kcal/mol  (retro-[2+2] cycloaddition)